Calculated reactions, lowest barriers found (gas phase, electronic energies; reactants and products apart; closed-shell steps only; machine-learned potential, ±0.5 kcal/mol)

reaction, reaction energy, barrier (kcal/mol)
NN.O/C=C\c1ccco1 -> NNC(O)/C=C1\CC=CO1 | -0.9 | 41.2
CO/C=C\O.N -> COCC(N)O | -18.9 | 55.4
CO/C=C\O.N -> COC(N)CO | -18.4 | 67.3
O/C=C\C1CC1.[SiH4] -> C=CC1CC1.O[SiH3] | -34.9 | 57.1
O/C=C\C1CC1.[SiH4] -> OCC([SiH3])C1CC1 | -24.2 | 58.6
O/C=C\C1CC1.[SiH4] -> O/C=C(/[SiH3])C1CC1.[H][H] | 2.0 | 69.6
O/C=C\C1CC1.[SiH4] -> O/C([SiH3])=C\C1CC1.[H][H] | 5.6 | 75.3